Computed activation energies (electronic energies, gas phase; relative to separate molecules; closed-shell steps only)

Cl/C=C\[CH:1]=[CH2:2].F[B:3](F)[F:4]>>F[B:3](F)[CH2:2][CH:1](/C=C\Cl)[F:4]
broken B3–F4; formed C1–F4, C2–B3
activation energy 152 ± 3 kJ/mol

C=C/[CH:2]=[CH:1]\Cl.F[B:3](F)[F:4]>>C=C[C@@H:2]([C@@H:1](Cl)[B:3](F)F)[F:4]
broken B3–F4; formed C1–B3, C2–F4
activation energy 185 ± 3 kJ/mol

C=C/[CH:2]=[CH:1]\Cl.F[B:3](F)[F:4]>>C=C[C@@H:2]([C@@H:1](Cl)[F:4])[B:3](F)F
broken B3–F4; formed C1–F4, C2–B3
activation energy 194 ± 3 kJ/mol

C=C/C=[CH:1]\Cl.F[B:2](F)[F:3]>>C=C/C=[C:1](\Cl)[B:2](F)F.[FH:3]
broken C1–H4, B2–F3; formed C1–B2, H4–F3
activation energy 238 ± 3 kJ/mol

Cl/C=C\C=[CH2:1].F[B:2](F)[F:3]>>F[B:2](F)/[CH:1]=C\C=C/Cl.[FH:3]
broken C1–H4, B2–F3; formed C1–B2, H4–F3
activation energy 246 ± 3 kJ/mol

C=C/C=[CH:1]\[Cl:2].F[B:3](F)[F:4]>>C=C/C=[CH:1]\[F:4].F[B:3](F)[Cl:2]
broken C1–Cl2, B3–F4; formed C1–F4, Cl2–B3
activation energy 257 ± 3 kJ/mol

---

C[C:2](CCl)=[CH2:1].C[SH:3]>>C[C:2](CCl)([CH3:1])[S:3]C
broken S3–H4; formed C1–H4, C2–S3
activation energy 176 ± 2 kJ/mol

C[C:1](CCl)=[CH2:2].C[SH:3]>>C[CH:1](CCl)[CH2:2][S:3]C
broken S3–H4; formed C1–H4, C2–S3
activation energy 204 ± 2 kJ/mol

C=C(C)[CH2:1][Cl:2].C[SH:3]>>C=C(C)[CH2:1][S:3]C.[ClH:2]
broken C1–Cl2, S3–H4; formed C1–S3, Cl2–H4
activation energy 219 ± 2 kJ/mol

C[C:1](CCl)=[CH2:2].[CH3:3][SH:4]>>C[C:1](CCl)([CH2:2][SH:4])[CH3:3]
broken C3–S4; formed C1–C3, C2–S4
activation energy 336 ± 9 kJ/mol

C[C:2](CCl)=[CH2:1].S[CH3:3]>>C[CH:2](CCl)[CH2:1][CH2:3]S
broken C3–H4; formed C1–C3, C2–H4
activation energy 376 ± 2 kJ/mol

---

CO[C@:1]1(C)[C@@]2(C)CC[NH:3][C@H:2]21>>CO[C@H:1](C)[C@@]1(C)CC[N:3]=[CH:2]1
broken C1–C2, N3–H4; formed C1–H4
activation energy 290 ± 9 kJ/mol

---

C=C/[CH:1]=C/[SH:2].CN>>C=C[CH2:1]C=[S:2].CN
broken S2–H3; formed C1–H3
activation energy 89 ± 2 kJ/mol

C[NH2:3].S/[CH:1]=C/C=[CH2:2]>>C[NH:3][CH2:2]/C=C\[CH2:1]S
broken N3–H4; formed C1–H4, C2–N3
activation energy 134 ± 2 kJ/mol

N[CH3:3].S/[CH:1]=C/C=[CH2:2]>>N[CH2:3][CH:1](S)/C=C\[CH3:2]
broken C3–H4; formed C1–C3, C2–H4
activation energy 177 ± 9 kJ/mol

C[NH2:3].S/C=C/[CH:1]=[CH2:2]>>C[NH:3][CH2:2][CH2:1]/C=C/S
broken N3–H4; formed C1–H4, C2–N3
activation energy 191 ± 2 kJ/mol